Computed reactions and their energies (gas phase, no zero-point energy; reactants and products apart; closed-shell steps only; machine-learned potential)

reactant: C#C/C=C/N(C)C.P
product: C=C=CC(P)N(C)C
reaction energy: -14.7 ± 0.6 kcal/mol

reactant: C#C/C=C/N(C)C.P
product: CN(C)CC=C=CP
reaction energy: -18.2 ± 0.6 kcal/mol


reactant: CN(C)/C=C/B(O)O.P
product: CN(C)C(P)CB(O)O
reaction energy: -11.1 ± 0.6 kcal/mol

reactant: CN(C)/C=C/B(O)O.P
product: CN(C)CC(P)B(O)O
reaction energy: -18.0 ± 0.6 kcal/mol

reactant: CN(C)/C=C/B(O)O.P
product: CN(C)/C=C/P.OBO
reaction energy: 14.4 ± 0.6 kcal/mol

reactant: CN(C)/C=C/B(O)O.P
product: CN(C)/C=C/B(O)OP.[H][H]
reaction energy: 9.4 ± 0.6 kcal/mol


reactant: CN(C)/C=C/O.P
product: CN(C)C(P)CO
reaction energy: -21.3 ± 0.5 kcal/mol

reactant: CN(C)/C=C/O.P
product: CN(C)CC(O)P
reaction energy: -22.7 ± 0.5 kcal/mol

reactant: CN(C)/C=C/O.P
product: CN(C)/C=C/OP.[H][H]
reaction energy: 6.7 ± 0.5 kcal/mol


reactant: C/C=C/N(C)C.c1ccncc1
product: C[C@@H]1C2C=CN(C=C2)[C@H]1N(C)C
reaction energy: 16.9 ± 0.9 kcal/mol

reactant: C/C=C/N(C)C.c1ccncc1
product: C=C[C@@H]([C@H]1CC=CC=N1)N(C)C
reaction energy: 15.5 ± 0.8 kcal/mol

reactant: C/C=C/N(C)C.c1ccncc1
product: C/C=C(\C1C=CNC=C1)N(C)C
reaction energy: 9.5 ± 0.8 kcal/mol


reactant: CN(C)/C=C/CC(=O)O.c1ccncc1
product: CN(C)[C@@H]1[C@H]2C=C[C@H](N=C2)[C@H]1CC(=O)O
reaction energy: -0.4 ± 1.1 kcal/mol


reactant: C=CN(C)C.c1ccncc1
product: CN(C)[C@@H]1C[C@H]2C=C[C@@H]1C=N2
reaction energy: 0.8 ± 0.8 kcal/mol

reactant: C=CN(C)C.c1ccncc1
product: CN(C)[C@@H]1C[C@@H]2C=C[C@H]1C=N2
reaction energy: 0.9 ± 0.8 kcal/mol

reactant: C=CN(C)C.c1ccncc1
product: CN(C)[C@@H]1C[C@H]2C=C[C@@H]1N=C2
reaction energy: 1.4 ± 0.8 kcal/mol

reactant: C=CN(C)C.c1ccncc1
product: C=CN(C)CC1C=CCN=C1
reaction energy: 9.7 ± 0.8 kcal/mol

reactant: C=CN(C)C.c1ccncc1
product: C=C(C1C=CCN=C1)N(C)C
reaction energy: 10.9 ± 0.8 kcal/mol

reactant: C=CN(C)C.c1ccncc1
product: C=C(C1C=CCC=N1)N(C)C
reaction energy: 9.8 ± 0.8 kcal/mol

reactant: C=CN(C)C.c1ccncc1
product: C=CN(C)CN1C=CCC=C1
reaction energy: 9.2 ± 0.8 kcal/mol


reactant: C#C/C=C/N(C)C.c1ccncc1
product: CN(C)[C@@H]1C=C=C[C@@H]2C=NC=C[C@@H]21
reaction energy: 26.4 ± 0.9 kcal/mol

reactant: C#C/C=C/N(C)C.c1ccncc1
product: C#C[C@@H]1[C@@H](N(C)C)C2C=CN1C=C2
reaction energy: 30.0 ± 0.9 kcal/mol

reactant: C#C/C=C/N(C)C.c1ccncc1
product: C=C=CC(c1cccnc1)N(C)C
reaction energy: -17.6 ± 0.9 kcal/mol


reactant: CN(C)/C=C/CF.c1ccncc1
product: CN(C)[C@@H]1[C@@H]2C=C[C@@H](N=C2)[C@H]1CF
reaction energy: 1.3 ± 0.9 kcal/mol

reactant: CN(C)/C=C/CF.c1ccncc1
product: CN(C)[C@@H]1[C@@H](CF)[C@@H]2C=C[C@H]1N=C2
reaction energy: 1.4 ± 0.9 kcal/mol

reactant: CN(C)/C=C/CF.c1ccncc1
product: CN(C)[C@@H](/C=C\F)[C@@H]1CC=CC=N1
reaction energy: 16.3 ± 0.9 kcal/mol

reactant: CN(C)/C=C/CF.c1ccncc1
product: CN(C)/C(=C/CF)C1C=CCC=N1
reaction energy: 13.0 ± 0.9 kcal/mol


reactant: CC(=O)O/C=C/N(C)C.c1ccncc1
product: CC(=O)O[C@@H]1[C@@H](N(C)C)[C@H]2C=C[C@@H]1N=C2
reaction energy: -3.2 ± 1.1 kcal/mol

reactant: CC(=O)O/C=C/N(C)C.c1ccncc1
product: CC(=O)O/C=C/N(C)CC1C=CCC=N1
reaction energy: 8.8 ± 1.1 kcal/mol


reactant: CN(C)/C=C\Br.c1cc[nH]c1
product: CN(C)C(CBr)c1cc[nH]c1
reaction energy: -24.8 ± 0.8 kcal/mol

reactant: CN(C)/C=C\Br.c1cc[nH]c1
product: CN(C)/C=C(\Br)C1C=CNC1
reaction energy: 0.0 ± 0.8 kcal/mol


reactant: CN(C)/C=C\CCl.c1cc[nH]c1
product: CN(C)[C@@H](CCCl)[C@@H]1C=CC=N1
reaction energy: -7.4 ± 0.8 kcal/mol

reactant: CN(C)/C=C\CCl.c1cc[nH]c1
product: CN(C)/C(=C\CCl)C1C=CCN1
reaction energy: 6.5 ± 0.8 kcal/mol


reactant: CN(C)/C=C/c1cccs1.c1cc[nH]c1
product: CN(C)[C@@H](Cc1cccs1)[C@H]1C=CN=C1
reaction energy: 3.5 ± 1.1 kcal/mol